Easiest reactions found, calculated (gas phase, no zero-point energy; reactants and products apart; machine-learned potential, ±0.6 kcal/mol)

{"reactant": "NN1PC1F.O/C=C/[NH+]1[BH2-]C1", "reactions_kcal_mol": [{"product": "NN1C(F)P1C(CO)[NH+]1[BH2-]C1", "barrier": 36.8, "reaction_energy": -28.2, "type": "addition"}]}


{"reactant": "C#CC(CN)OCC", "reactions_kcal_mol": [{"product": "C=C=CCN.CC=O", "barrier": 45.5, "reaction_energy": 3.1, "type": "loss of acetaldehyde"}, {"product": "C=C=COCC.C=N", "barrier": 53.0, "reaction_energy": 21.6}, {"product": "C#CC(=C)OCC.N", "barrier": 67.4, "reaction_energy": 9.7, "type": "loss of ammonia"}, {"product": "CCOC=C=CCN", "barrier": 70.2, "reaction_energy": -1.6, "type": "[1,3] shift of a group"}, {"product": "C=C1NCC1OCC", "barrier": 75.0, "reaction_energy": -8.3}, {"product": "CCOC1=CCNC1", "barrier": 75.6, "reaction_energy": -27.6}]}